Computed reactions, easiest found (gas phase, electronic energies; reactants and products apart; closed-shell steps only)

C[C@H](CCF)[C@@](N)(S)[C@@H](C)O

| product | barrier (kJ/mol) | reaction energy (kJ/mol) | kind |
|---|---|---|---|
| CC(O)C(N)=S.CCCCF | 277 ± 3 | -3 ± 3 |  |
| CC=O.C[C@H](CCF)[C@@H](N)S | 364 ± 3 | +57 ± 3 | loss of acetaldehyde |
| C.C[C@H](CCF)[C@@](N)(S)C=O | 381 ± 3 | +48 ± 3 | loss of methane |

C#CC(O)NN.CN1CC1=O

| product | barrier (kJ/mol) | reaction energy (kJ/mol) | kind |
|---|---|---|---|
| C#CC(O)NNC(=O)N(C)C | 145 ± 3 | -248 ± 3 |  |
| C=C([C@@H]1C(=O)N1C)[C@H](O)NN | 297 ± 9 | -174 ± 3 | addition |

CC#COC1O[SiH2]1

| product | barrier (kJ/mol) | reaction energy (kJ/mol) | kind |
|---|---|---|---|
| CC(=C=O)[SiH2]C=O | 82 ± 2 | -177 ± 2 |  |
| CC#CO[SiH2]C=O | 146 ± 2 | -117 ± 2 |  |